Calculated reaction energies (electronic energies, gas phase; products apart; ±3 kJ/mol)

CN(C)COCOC[N+](=O)[O-]
→ CN(C)COCOCON=O: ΔE = -3 kJ/mol
→ C=O.CN(C)COCON=O: ΔE = +58 kJ/mol